Loss of formaldehyde, calculated barrier (gas phase, no zero-point energy; closed-shell steps only; machine-learned potential)

barrier in kcal/mol
OCC1C=CC1 | C1=CCC1.C=O | 48.6 ± 0.2
CNC(CCO)=C(Cl)Cl | C=O.CNC(C)=C(Cl)Cl | 93.4 ± 0.6
COC1C=C(C(=O)O)C1 | C=O.O=C(O)C1C=CC1 | 52.5 ± 0.4
COC1NC(F)=C1C | C=O.CC1=CNC1F | 54.7 ± 0.6
COC1C=C(S)C1 | C=O.SC1C=CC1 | 53.4 ± 0.5
COC1(N)C=CC(Cl)=C1 | C=O.NC1=CC(Cl)C=C1 | 42.4 ± 0.6
OCC1C=C(C2CC2)C1 | C1=CC(C2CC2)C1.C=O | 51.7 ± 0.4
C=CC#CC(=O)C(C)(C)CO | C=CC#CC(=O)C(C)C.C=O | 98.6 ± 0.5
C=CC#CC(=O)C(C)(C)CO | C=CC#CC(O)=C(C)C.C=O | 39.4 ± 0.4
CCOSCOCBr | C=O.[CH2-][S+](Br)OCC | 42.6 ± 0.6
OCC1C=C(C2CC2)C1 | C1=C(C2CC2)CC1.C=O | 93.2 ± 0.4
C=C(Cl)C(=O)OCO | C=O.CC1(Cl)OC1=O | 63.4 ± 0.6